Calculated reaction path (gas phase, electronic energies; ±0.6 kcal/mol)

C=C1C[C@@H](C)C[C@H]1Cl → CC1CC=C(CCl)C1 ([1,3] shift of a group)

19
reactant, positions in Å
C -1.6 2.1 0.7
C -0.9 1.0 0.3
C 0.6 0.9 0.1
C 0.8 -0.4 -0.6
C 2.2 -1.0 -0.3
C -0.3 -1.3 -0.0
C -1.5 -0.3 -0.1
Cl -2.9 -0.9 1.0
H -1.1 3.0 0.9
H -2.7 2.0 0.9
H 1.1 0.9 1.1
H 1.0 1.8 -0.4
H 0.6 -0.3 -1.7
H 2.3 -2.0 -0.8
H 3.0 -0.4 -0.8
H 2.4 -1.1 0.7
H -0.5 -2.2 -0.6
H -0.1 -1.6 1.0
H -1.9 -0.3 -1.1

19
transition state, 48 kcal/mol above the reactant
C -1.7 1.9 0.5
C -0.9 1.0 -0.0
C 0.6 0.9 0.1
C 0.9 -0.4 -0.7
C 2.2 -1.1 -0.2
C -0.3 -1.3 -0.4
C -1.4 -0.3 -0.2
Cl -2.3 0.0 2.3
H -1.3 2.9 0.9
H -2.8 1.9 0.4
H 0.9 0.8 1.1
H 1.1 1.8 -0.4
H 1.0 -0.2 -1.7
H 2.4 -2.0 -0.7
H 3.1 -0.4 -0.4
H 2.2 -1.3 0.9
H -0.5 -2.0 -1.2
H -0.2 -1.9 0.5
H -2.5 -0.5 -0.3

19
product, -1 kcal/mol relative to the reactant
C -1.8 1.8 0.7
C -1.0 0.7 0.2
C 0.5 0.7 0.3
C 0.9 -0.5 -0.6
C 2.2 -1.1 -0.2
C -0.3 -1.4 -0.6
C -1.4 -0.4 -0.3
Cl -1.7 2.1 2.4
H -1.6 2.8 0.2
H -2.9 1.6 0.5
H 0.8 0.5 1.4
H 1.0 1.7 0.0
H 1.0 -0.0 -1.6
H 2.4 -2.0 -0.9
H 3.1 -0.5 -0.2
H 2.1 -1.6 0.8
H -0.4 -1.9 -1.6
H -0.2 -2.1 0.2
H -2.5 -0.7 -0.4

Bond lengths, start to saddle to product (Å; atoms in order): C7-Cl8 1.79, 2.72, 3.74; C1-Cl8 3.18, 2.71, 1.80